[R]C1C=CCC1 with formic acid (addition): computed barriers for 6 substituents R (electronic energies, gas phase; relative to separate molecules; closed-shell steps only; lowest routes found; from a machine-learned potential, ±1.8 kJ/mol)

R = ethynyl: C#CC1C=CCC1.O=CO → C#C[C@H]1CC=C[C@@H]1OCO

barrier relative to R = H, reaction energy (kJ/mol)
- fluoro  5  48
- cyclobutyl  -1  42
- carboxy  8  33
- ethynyl  6  37
- hydroxy  4  47
- H  0  39
(R = H: 225 kJ/mol)